Calculated relative energies of isomers, kcal/mol (gas phase, electronic energies; best shapes found)

CNC1=NSC(C)CO1  0.0
CC1COC(=N)N(C)S1  8.9 ± 0.6
C/N=C1/NSC(C)CO1  10.8 ± 0.6
C=C(C)SN/C(O)=N/C  10.9 ± 0.6
CN=C=NSC(C)CO  22.7 ± 0.6

---

N=C=CS  0.0
N=C[C]S  37.5 ± 0.3
SC1=CN1  47.9 ± 0.3

---

C/C(C=O)=C(\C)CN(C)CF  0.0
CC(=C/O)/C(C)=C\N(C)CF  5.2 ± 0.8
C/C(=C\N(C)CF)C1(C)CO1  18.6 ± 0.8

---

C[C@@H]1C[C@@](C)(N)CS1  0.0
CSC(C)CC(C)=N  14.6 ± 0.6
CSC(C)/C=C(\C)N  16.2 ± 0.6
[CH2-]/C([NH3+])=C\C(C)SC  78.2 ± 0.6
CSC(C)/[C-]=C(\C)[NH3+]  85.8 ± 0.6

---

C[C@@H](CO)C(=S)[C@@H](C)SN  0.0
C/C(CO)=C(/S)C(C)SN  7.3 ± 0.7
C[C@H]1CO[C@]1(S)[C@@H](C)SN  11.1 ± 0.7

---

CC(=O)SC(=O)F  0.0
CC(=S)OC(=O)F  9.6 ± 0.5
CC(=O)OC(F)=S  11.9 ± 0.5
C=C(O)SC(=O)F  14.2 ± 0.5